[R]CC(=O)OC(C)=O (loss of ketene): calculated barriers for 41 substituents R (electronic energies, gas phase; products apart; lowest routes found)

R = methylsulfinyl: CC(=O)OC(=O)CS(C)=O → C=C=O.CS(=O)CC(=O)O

barrier, reaction energy (kJ/mol)
- trimethylsilyl  157 ± 3  +107 ± 3
- cyano  162 ± 3  +112 ± 3
- difluoromethyl  160 ± 3  +105 ± 3
- methylthio  167 ± 3  +111 ± 3
- oxiranyl  163 ± 2  +106 ± 2
- allyl  162 ± 2  +106 ± 2
- bromo  165 ± 2  +112 ± 2
- cyanomethyl  162 ± 3  +104 ± 3
- methoxy  168 ± 2  +111 ± 2
- acetyl  170 ± 2  +111 ± 2
- amino  164 ± 2  +107 ± 2
- mercapto  165 ± 2  +112 ± 2
- hydroxy  161 ± 1  +105 ± 1
- isopropyl  162 ± 2  +107 ± 2
- cyclopropyl  161 ± 2  +106 ± 2
- ethyl  162 ± 2  +106 ± 2
- 2-furyl  170 ± 2  +115 ± 2
- acetoxy  162 ± 2  +108 ± 2
- cyclobutyl  163 ± 2  +107 ± 2
- dimethylphosphino  168 ± 3  +111 ± 3
- methylsulfinyl  167 ± 3  +100 ± 3
- propynyl  168 ± 2  +112 ± 2
- 2-oxopropyl  168 ± 2  +109 ± 2
- methyl  164 ± 1  +106 ± 1
- trifluoromethoxy  164 ± 4  +110 ± 4
- chloro  164 ± 2  +111 ± 2
- 2-hydroxyethyl  168 ± 2  +106 ± 2
- 4-chlorophenyl  161 ± 4  +107 ± 4
- 4-pyridyl  162 ± 4  +107 ± 4
- tert-butyl  164 ± 2  +109 ± 2
- vinyl  163 ± 2  +106 ± 2
- 2-thienyl  164 ± 4  +110 ± 4
- hydroxymethyl  165 ± 2  +105 ± 2
- formyl  166 ± 2  +111 ± 2
- benzyl  164 ± 2  +106 ± 2
- silyl  155 ± 2  +102 ± 2
- methoxycarbonyl  161 ± 2  +102 ± 2
- isopropenyl  164 ± 2  +107 ± 2
- trifluoromethyl  160 ± 3  +105 ± 3
- methoxymethyl  167 ± 2  +107 ± 2
- dihydroxyboryl  160 ± 3  +103 ± 3